Calculated reactions (gas phase, no zero-point energy; reactants and products apart)

CC/C(=C(/C[NH2:2])PC)[CH3:1]>>CCC([C-](C[NH3+:2])PC)=[CH2:1]
broken C1–H3; formed N2–H3
barrier 46.5 ± 0.6 kcal/mol, energy change 45.0 ± 0.7 kcal/mol

CC/[C:1](C)=C(/CN)[PH:2]C>>CC[CH:1](C)/C(CN)=[P:2]/C
broken P2–H3; formed C1–H3
barrier 59.1 ± 0.6 kcal/mol, energy change 1.5 ± 0.6 kcal/mol

CC/[C:1](C)=[C:2](/C[NH2:3])PC>>CC[C@H:1](C)[C@@:2]1(PC)C[NH:3]1
broken N3–H4; formed C1–H4, C2–N3
barrier 78.9 ± 0.6 kcal/mol, energy change 9.9 ± 0.6 kcal/mol

* * *

CO[C@:1]1([Cl:2])C(O)=C[CH2:3][C@@H]1F>>CO[C:1]1=C(O)C=[CH:3]C1F.[ClH:2]
broken C1–Cl2, C3–H4; formed Cl2–H4
barrier 45.6 ± 0.7 kcal/mol, energy change 24.4 ± 0.7 kcal/mol

OC1=[CH:4]C[C@H](F)[C@:3]1(Cl)[O:2][CH3:1]>>OC1=[C:3](Cl)C(F)C[CH2:4]1.[CH2:1]=[O:2]
broken C1–H5, O2–C3; formed C4–H5
barrier 55.7 ± 0.7 kcal/mol, energy change 10.1 ± 0.7 kcal/mol

OC1=CC[C@H](F)[C@@:3]1([O:2][CH3:1])[Cl:4]>>OC1=CCC(F)[C:3]1=[O:2].[CH3:1][Cl:4]
broken C1–O2, C3–Cl4; formed C1–Cl4
barrier 71.9 ± 0.7 kcal/mol, energy change 1.2 ± 0.7 kcal/mol

CO[C@]1(Cl)C([OH:1])=[CH:2]C[C@@H]1F>>CO[C@]1(Cl)C(=[O:1])[CH2:2]C[C@@H]1F
broken O1–H3; formed C2–H3
barrier 71.9 ± 0.7 kcal/mol, energy change -6.5 ± 0.7 kcal/mol

CO[C@]1(Cl)C(O)=C[CH2:1][C@@H:2]1[F:3]>>COC1(Cl)C(O)=C[CH:1]=[CH:2]1.[FH:3]
broken C1–H4, C2–F3; formed F3–H4
barrier 73.8 ± 0.7 kcal/mol, energy change 16.2 ± 0.7 kcal/mol

* * *

FC(F)(F)O/[CH:1]=C/C=[O:2].c1cc[cH:3]nc1>>FC(F)(F)O[CH:1](/C=C\[OH:2])[c:3]1ccccn1
broken C3–H4; formed C1–C3, O2–H4
barrier 44.7 ± 1.1 kcal/mol, energy change -22.1 ± 1.1 kcal/mol

O=[CH:1]/C=C/OC(F)(F)F.c1c[cH:3]nc[cH:2]1>>O=[C:1](/C=C/OC(F)(F)F)[CH:3]1C=C[CH2:2]C=N1
broken C1–H4; formed C1–C3, H4–C2
barrier 54.6 ± 1.1 kcal/mol, energy change 5.0 ± 1.1 kcal/mol

O=C/C=[CH:1]/OC(F)(F)F.c1c[cH:3]nc[cH:2]1>>O=C/C=[C:1](/OC(F)(F)F)[CH:2]1C=C[CH2:3]N=C1
broken C1–H4; formed C1–C2, H4–C3
barrier 60.0 ± 1.1 kcal/mol, energy change 10.8 ± 1.1 kcal/mol

* * *

CC1(C)OC[C:1]2=[N:2][O:3][C:4]12C>>CC(C)(OC[C:1]#[N:2])[C:4](C)=[O:3]
broken C1–C4, N2–O3
barrier 26.6 ± 2.1 kcal/mol, energy change -58.5 ± 0.7 kcal/mol

CC1(C)OCC2=N[O:1][C:2]21C>>CC1(C)OCC(N=[O:1])=[C:2]1C
broken O1–C2
barrier 29.3 ± 0.9 kcal/mol, energy change -15.2 ± 0.7 kcal/mol

CC12ON=C1C[O:3][C:1]2(C)[CH3:2]>>CC1([C:1](C)=[CH2:2])ON=C1C[OH:3]
broken C1–O3, C2–H4; formed O3–H4
barrier 58.7 ± 0.7 kcal/mol, energy change -4.6 ± 0.7 kcal/mol

CC1(C)O[CH2:1]C2=N[O:2][C:3]21C>>CC1(C)O[CH:1]=C(N=[O:2])[CH:3]1C
broken C1–H4, O2–C3; formed C3–H4
barrier 88.3 ± 2.1 kcal/mol, energy change -19.8 ± 0.7 kcal/mol

CC1([CH3:1])OCC2=[N:2][O:3]C21C>>C[C@]12[C-]3CO[C@@]1(C)[CH2:1][N:2]3[OH+:3]2
broken C1–H4; formed C1–N2, O3–H4
barrier 91.8 ± 0.7 kcal/mol, energy change 68.9 ± 0.7 kcal/mol

* * *

F/[CH:1]=C/C=[O:2].[PH3:3]>>F[CH2:1]/C=C\[O:2][PH2:3]
broken P3–H4; formed C1–H4, O2–P3
barrier 41.9 ± 0.5 kcal/mol, energy change -16.0 ± 0.4 kcal/mol

O=C/[CH:2]=[CH:1]/F.[PH3:3]>>O=C[CH2:2][CH:1](F)[PH2:3]
broken P3–H4; formed C1–P3, C2–H4
barrier 42.2 ± 0.4 kcal/mol, energy change -20.6 ± 0.4 kcal/mol

F/C=C/[CH:1]=[O:2].[PH3:3]>>F/C=C/[CH:1]([OH:2])[PH2:3]
broken P3–H4; formed C1–P3, O2–H4
barrier 44.7 ± 0.5 kcal/mol, energy change -8.9 ± 0.4 kcal/mol

F/C=C/[CH:1]=[O:2].[PH3:3]>>F/C=C/[CH2:1][O:2][PH2:3]
broken P3–H4; formed C1–H4, O2–P3
barrier 63.4 ± 0.4 kcal/mol, energy change -15.4 ± 0.4 kcal/mol

* * *

C[C:2]#C/C=[CH:1]/C=O.c1c[cH:3][cH:4][nH]1>>C[C:2]1=C=C[C@@H:1](C=O)[C@H:4]2NC=C[C@@H:3]12
formed C1–C4, C2–C3
barrier 36.3 ± 0.8 kcal/mol, energy change 10.1 ± 0.8 kcal/mol

C[C:2]#C/C=[CH:1]/C=O.c1c[nH][cH:3]c1>>C[CH:2]=C=C[CH:1](C=O)[c:3]1ccc[nH]1
broken C3–H4; formed C1–C3, C2–H4
barrier 54.4 ± 0.9 kcal/mol, energy change -18.4 ± 0.8 kcal/mol

* * *

CC(C=[CH2:4])=[CH2:3].O=C/[CH:2]=[CH:1]/OC(F)(F)F>>CC1=C[CH2:4][C@H:1](OC(F)(F)F)[C@@H:2](C=O)[CH2:3]1
formed C1–C4, C2–C3
barrier 19.1 ± 1.0 kcal/mol, energy change -43.1 ± 1.0 kcal/mol

CC(C=[CH2:4])=[CH2:3].O=C/[CH:2]=[CH:1]/OC(F)(F)F>>CC1=C[CH2:4][C@H:2](C=O)[C@@H:1](OC(F)(F)F)[CH2:3]1
formed C1–C3, C2–C4
barrier 20.5 ± 1.0 kcal/mol, energy change -44.3 ± 1.0 kcal/mol

C=CC(=[CH2:3])[CH3:4].O=C/[CH:2]=[CH:1]/OC(F)(F)F>>C=CC([CH2:3][CH:2](C=O)[CH2:1]OC(F)(F)F)=[CH2:4]
broken C4–H5; formed C1–H5, C2–C3
barrier 39.6 ± 1.0 kcal/mol, energy change -21.1 ± 1.0 kcal/mol

* * *

CCC/N=[CH:1]\[Cl:2]>>CCC[N+]#[C-:1].[ClH:2]
broken C1–Cl2, C1–H3; formed Cl2–H3
barrier 34.0 ± 0.4 kcal/mol, energy change 16.9 ± 0.4 kcal/mol